Isomers, calculated energies in kcal/mol (electronic energies, gas phase; best shapes found; from a machine-learned potential, ±0.8 kcal/mol)

| isomer | energy |
|---|---|
| N#CC(O)(C=N)C(=O)O | 0.0 |
| NC(N=C=O)C(O)=C=O | 17.9 |
| N/C=N/C1=C(O)C(=O)O1 | 23.6 |
| N[C@H]1N=C2OC(=O)[C@]21O | 72.5 |

---

| isomer | energy |
|---|---|
| C1=CC[SiH2]OC1 | 0.0 |
| CC(=O)C1C[SiH2]1 | 34.5 |
| OC/C=C1/C[SiH2]1 | 64.4 |
| C1O[C@H]1[C@@H]1C[SiH2]1 | 68.2 |

---

| isomer | energy |
|---|---|
| O=C1[C@H](Cl)C[C@@](O)(S)[C@]12CN2 | 0.0 |
| O[C@]12C[C@@H](Cl)[C@](O)(S1)[C@@]21CN1 | 17.9 |
| O=C(S)CC(Cl)/C(O)=C1/CN1 | 23.3 |
| O[C@@]12O[C@@](S)(C[C@H]1Cl)[C@]21CN1 | 30.4 |
| O[C@@]1(S)C[C@@H](Cl)[C@]2(O)N3C[C@]312 | 34.4 |

---

| isomer | energy |
|---|---|
| O=C=C1C=CC2CC(=S)N1C2 | 0.0 |
| O=C=C1C=CC2C=C(S)N1C2 | 9.6 |
| C=NC(=S)C/C=C\C=C=C=O | 35.4 |
| O=C1S[C@]23C[C@@H]4CN2C1=C[C@@H]43 | 39.8 |
| C1#COSC2=NCC(/C=C\1)C2 | 47.5 |
| O=C1C2=C[C@H]1[C@@H]1CC(=S)N2C1 | 74.8 |